Easiest reactions found, calculated (gas phase, no zero-point energy; reactants and products apart; closed-shell steps only; machine-learned potential)

Start: CCC(C)(Br)/C(C)=C(\C)O
- Br.C/C=C(C)\C(C)=C(/C)O: reaction energy 14.0 ± 0.8 kcal/mol; Ea = 36.8 ± 0.7 kcal/mol
- CC[C@](C)(Br)[C@H](C)C(C)=O: reaction energy -14.2 ± 0.7 kcal/mol; Ea = 62.2 ± 0.7 kcal/mol
- C/C(=C(\C)[C@H](C)Br)[C@H](C)O: reaction energy 0.6 ± 0.7 kcal/mol; Ea = 63.7 ± 0.8 kcal/mol
- C=C(O)/C(C)=C(\C)Br.CC: reaction energy 19.8 ± 0.7 kcal/mol; Ea = 79.3 ± 0.7 kcal/mol
- C.CCC(C)(Br)C(C)=C=O: reaction energy 10.3 ± 0.7 kcal/mol; Ea = 93.9 ± 0.7 kcal/mol

* * *

Start: C=C(N)/C(C)=C\N
- C/C(N)=C(/C)C=N: reaction energy -5.2 ± 0.5 kcal/mol; Ea = 23.8 ± 0.5 kcal/mol
- CC(=N)/C(C)=C\N: reaction energy -8.6 ± 0.5 kcal/mol; Ea = 58.3 ± 0.5 kcal/mol

* * *

Start: C=C(CC)C(O)CN
- C=N.CC/C(C)=C\O: reaction energy 21.9 ± 0.6 kcal/mol; Ea = 54.8 ± 0.6 kcal/mol
- C=C(O)C(=C)CC.N: reaction energy 9.2 ± 0.6 kcal/mol; Ea = 69.9 ± 0.6 kcal/mol
- C=C(/C=C/N)CC.O: reaction energy 6.2 ± 0.6 kcal/mol; Ea = 72.9 ± 0.6 kcal/mol
- C=CCC.NCC=O: reaction energy 17.3 ± 0.6 kcal/mol; Ea = 89.1 ± 0.6 kcal/mol
- C=C(C=O)CC.CN: reaction energy 13.4 ± 0.6 kcal/mol; Ea = 95.0 ± 0.6 kcal/mol

* * *

Start: C[C@H](N)[C@](O)(S)CO
- CC(N)C(=S)CO.O: reaction energy 15.8 ± 0.6 kcal/mol; Ea = 39.0 ± 0.6 kcal/mol
- CC(N)C(=O)CO.S: reaction energy 13.1 ± 0.6 kcal/mol; Ea = 52.2 ± 0.6 kcal/mol
- CC(N)C(O)=S.CO: reaction energy 15.4 ± 0.6 kcal/mol; Ea = 84.8 ± 0.6 kcal/mol

* * *

Start: CC1(S)C=C1CN
- C=C(CN)C(C)=S: reaction energy -34.9 ± 0.5 kcal/mol; Ea = 40.3 ± 0.5 kcal/mol
- CC1=CC/1=C/N.S: reaction energy 25.5 ± 0.5 kcal/mol; Ea = 45.1 ± 0.5 kcal/mol
- CC1=CC/1=C\N.S: reaction energy 25.1 ± 0.5 kcal/mol; Ea = 46.2 ± 0.5 kcal/mol
- C.NCC1=CC1=S: reaction energy 8.1 ± 0.5 kcal/mol; Ea = 81.6 ± 0.5 kcal/mol

* * *

Start: C=[N+](CC(C)C)C(C)(C)C
- C=[N+](CC(C)C)CC(C)C: reaction energy 2.8 ± 0.7 kcal/mol; Ea = 59.7 ± 0.7 kcal/mol

* * *

Start: N#C[C@H]1[C@@H]2N[C@H]12.NC1=C[C@H]2O[C@@H]12
- N=C([C@H]1C(=N)[C@@H]2O[C@H]12)[C@@H]1[C@H]2N[C@H]21: reaction energy -24.6 ± 0.8 kcal/mol; Ea = 18.5 ± 0.9 kcal/mol
- N=C([C@@H]1[C@H]2N[C@H]21)[C@]1(N)C=C2O[C@H]21: reaction energy 57.1 ± 2.2 kcal/mol; Ea = 83.3 ± 0.9 kcal/mol

* * *

Start: C=CSCCC.N#COCO
- CCCSCCOCOC#N: reaction energy -15.6 ± 0.8 kcal/mol; Ea = 51.4 ± 0.8 kcal/mol
- C=CSCC(C)C(=N)OCO: reaction energy -26.3 ± 0.8 kcal/mol; Ea = 85.0 ± 0.8 kcal/mol

* * *

Start: C=C=C1CSCN=C1C
- C=CC(=C)/C(C)=N\C=S: reaction energy 2.2 ± 0.6 kcal/mol; Ea = 52.0 ± 0.7 kcal/mol
- C#CC(=C)/C(C)=N\CS: reaction energy 24.1 ± 0.6 kcal/mol; Ea = 64.0 ± 0.6 kcal/mol
- C=C1SCN=C(C)C1=C: reaction energy -12.1 ± 0.7 kcal/mol; Ea = 65.3 ± 1.0 kcal/mol
- C=C=NCSCC#CC: reaction energy 32.6 ± 0.6 kcal/mol; Ea = 76.2 ± 0.6 kcal/mol
- C=C=C=C(C)N=C.C=S: reaction energy 59.9 ± 0.6 kcal/mol; Ea = 79.6 ± 0.6 kcal/mol

* * *

Start: CC1(/N=C2\CN2)CC1
- CC1=NC(=N)CCC1: reaction energy -63.7 ± 0.6 kcal/mol; Ea = 45.1 ± 0.6 kcal/mol
- CC/C(C)=N\C1=NC1: reaction energy -16.3 ± 0.6 kcal/mol; Ea = 61.0 ± 2.1 kcal/mol
- CC1(NC2=NC2)CC1: reaction energy -7.4 ± 0.6 kcal/mol; Ea = 69.7 ± 0.6 kcal/mol
- CC/C(C)=N/C1=CN1: reaction energy 18.2 ± 0.6 kcal/mol; Ea = 73.9 ± 0.6 kcal/mol

* * *

Start: C=C([C@H](CO)CBr)[C@@H](C)Cl
- C/C(=C\CBr)C(C)Cl.C=O: reaction energy 16.6 ± 0.7 kcal/mol; Ea = 46.2 ± 0.7 kcal/mol
- C=CC(=C)C(CO)CBr.Cl: reaction energy 16.1 ± 0.7 kcal/mol; Ea = 48.7 ± 0.7 kcal/mol
- Br.C=C(CO)C(=C)C(C)Cl: reaction energy 18.0 ± 0.7 kcal/mol; Ea = 55.0 ± 0.7 kcal/mol
- C[C@@H](Cl)[C@@]1(C)OC[C@@H]1CBr: reaction energy 1.1 ± 0.7 kcal/mol; Ea = 65.8 ± 0.7 kcal/mol
- C[C@@H](Cl)[C@@]1(C)[C@@H](O)[C@@H]1CBr: reaction energy 2.3 ± 0.7 kcal/mol; Ea = 66.6 ± 0.7 kcal/mol
- C=C(CBr)C(=C)C(C)Cl.O: reaction energy 10.0 ± 0.7 kcal/mol; Ea = 69.1 ± 0.7 kcal/mol
- Br.C=C1[C@H](CO)CC[C@H]1Cl: reaction energy 3.3 ± 0.7 kcal/mol; Ea = 81.7 ± 0.7 kcal/mol

* * *

Start: O=CC1(O)CSCS1
- O/C=C(/O)CSC=S: reaction energy 20.2 ± 0.6 kcal/mol; Ea = 47.9 ± 0.6 kcal/mol
- O=CC(=O)CSCS: reaction energy 13.0 ± 0.6 kcal/mol; Ea = 48.3 ± 0.6 kcal/mol
- O[C@H]1O[C@]12CSCS2: reaction energy 17.2 ± 0.6 kcal/mol; Ea = 54.3 ± 0.6 kcal/mol
- O=C1CSCS1.[CH]O: reaction energy 70.3 ± 0.6 kcal/mol; Ea = 59.9 ± 0.6 kcal/mol
- O.[C-]#[O+].[C]1CSCS1: reaction energy 52.0 ± 0.6 kcal/mol; Ea = 71.3 ± 0.6 kcal/mol
- CSCSC(=O)C=O: reaction energy 6.1 ± 0.6 kcal/mol; Ea = 90.8 ± 0.6 kcal/mol